Calculated barriers (electronic energies, gas phase; relative to separate molecules; closed-shell steps only)

reactant: C/C=N/C=[CH:2]/C.C=[C:1]=C1NC1=O
product: C=[C:1](C1=C([O-])N1)[CH:2](C)C=[N+]=CC
bonds: formed C1–C2
barrier: 18.5 ± 0.8 kcal/mol

reactant: CNC1=C(F)[CH2:1][O:2]C1=S
product: C/[NH+]=C(\C(F)=[CH2:1])C([S-])=[O:2]
bonds: broken C1–O2
barrier: 35.8 ± 0.7 kcal/mol

reactant: CNC1=C(F)[CH2:1][O:2]C1=S
product: C/[NH+]=C(/C(F)=[CH2:1])C([S-])=[O:2]
bonds: broken C1–O2
barrier: 43.5 ± 0.7 kcal/mol

reactant: CNC1=[C:1](F)[CH2:2]OC1=S
product: CNC1=C([S-])[O+]=[CH:2][CH:1]1F
bonds: broken C2–H3; formed C1–H3
barrier: 65.2 ± 0.6 kcal/mol

reactant: CNC1=C(F)[CH2:1]OC1=[S:2]
product: CNc1c([SH:2])o[cH:1]c1F
bonds: broken C1–H3; formed S2–H3
barrier: 75.6 ± 0.6 kcal/mol

reactant: FC1=C(N[CH3:1])[C:2](=[S:3])OC1
product: FC1=C2N[CH2:1][S:3][CH:2]2OC1
bonds: broken C1–H4; formed C1–S3, C2–H4
barrier: 82.6 ± 0.6 kcal/mol

reactant: C[NH:1][C:2]1=C(F)CO[C:3]1=[S:4]
product: C[N:1]=[C:2]=C(F)CO[C:3][SH:4]
bonds: broken N1–H5, C2–C3; formed S4–H5
barrier: 86.1 ± 0.6 kcal/mol

reactant: C[C@@H:1]1[C@@H](Cl)N(S)C(=O)[C:2]1(F)[F:3]
product: C[C:1]1=[C:2](F)C(=O)N(S)C1Cl.[FH:3]
bonds: broken C1–H4, C2–F3; formed F3–H4
barrier: 69.0 ± 0.8 kcal/mol

reactant: O=C1N(S)[C@H:3]([Cl:4])[C@@H:2]([CH3:1])C1(F)F
product: O=C1N(S)[C@@H:3]([CH3:1])[C@H:2]([Cl:4])C1(F)F
bonds: broken C1–C2, C3–Cl4; formed C1–C3, C2–Cl4
barrier: 82.7 ± 0.8 kcal/mol

reactant: C[C@@H:1]1C(F)(F)C(=[O:4])[N:3](S)[C@H:2]1Cl
product: C/[C:1](C(F)(F)/C(=[N:3]/S)[OH:4])=[CH:2]\Cl
bonds: broken C1–H5, C2–N3; formed O4–H5
barrier: 85.4 ± 2.2 kcal/mol

reactant: C[C@H]1C(F)(F)[C:3](=O)[N:2](S)[C@@H:1]1Cl
product: CC(C(F)(F)[CH:3]=O)/[C:1](Cl)=[N:2]/S
bonds: broken C1–H4, N2–C3; formed C3–H4
barrier: 88.4 ± 0.9 kcal/mol

reactant: F[C:3]1=[C:4](Cl)CO1.NCNC(=[NH:1])[SH:2]
product: NCNC([NH:1][C@@:3]1(F)OC[C@@H:4]1Cl)=[S:2]
bonds: broken S2–H5; formed N1–C3, H5–C4
barrier: 17.3 ± 0.8 kcal/mol

reactant: F[C:2]1=[C:3](Cl)CO1.N=C(NCN)[SH:1]
product: N=C(NCN)[S:1][C@:2]1(F)OC[C@H:3]1Cl
bonds: broken S1–H4; formed S1–C2, H4–C3
barrier: 27.2 ± 0.8 kcal/mol

reactant: F[C:3]1=[C:4](Cl)CO1.NCNC(=[NH:1])[SH:2]
product: NCNC([NH:1][C@:4]1(Cl)CO[C@H:3]1F)=[S:2]
bonds: broken S2–H5; formed N1–C4, H5–C3
barrier: 34.2 ± 0.8 kcal/mol

reactant: CO[P:1](OC)(OCC(N)=O)=[O:2].[FH:3]
product: CO[P:1](OC)(OCC(N)=O)([OH:2])[F:3]
bonds: broken F3–H4; formed P1–F3, O2–H4
barrier: 12.9 ± 0.8 kcal/mol

reactant: CO[P:1](OC)(OC[C:3](N)=[O:4])=[O:2].[FH:5]
product: CO[P:1]1(OC)([OH:2])OC[C:3](N)([F:5])[O:4]1
bonds: broken F5–H6; formed P1–O4, O2–H6, C3–F5
barrier: 18.2 ± 0.8 kcal/mol

reactant: COP(=O)(OC)OC[C:1](=O)[NH2:2].[FH:3]
product: COP(=O)(OC)OC[C:1](=O)[F:3].[NH3:2]
bonds: broken C1–N2, F3–H4; formed C1–F3, N2–H4
barrier: 32.4 ± 0.8 kcal/mol

reactant: C=[CH:1][O:2][C:3](=S)[N:4](C)C
product: C=[CH:1][N:4](C)C.S=[C:3]=[O:2]
bonds: broken C1–O2, C3–N4; formed C1–N4
barrier: 52.4 ± 0.6 kcal/mol

reactant: CN(C)C([O:3][CH:2]=[CH2:1])=[S:4]
product: CN(C)C(=[O:3])[SH:4].[CH:1]#[CH:2]
bonds: broken C1–H5, C2–O3; formed S4–H5
barrier: 56.7 ± 0.6 kcal/mol

reactant: C=CO[C:1](=S)[N:2](C)[CH3:3]
product: C=CO[CH:1]=S.C[N:2]=[CH2:3]
bonds: broken C1–N2, C3–H4; formed C1–H4
barrier: 91.8 ± 0.6 kcal/mol

reactant: CN(C(=S)O[CH:2]=[CH2:1])[CH3:3]
product: CN1C(=S)O[CH:2]([CH3:1])[CH2:3]1
bonds: broken C3–H4; formed C1–H4, C2–C3
barrier: 92.4 ± 0.7 kcal/mol

reactant: C[C@@:3]1([C:2](=S)C#[CH:1])C=[N:4]C[C@@H]1F
product: C[C:3]1=C[N:4]([CH:1]=C=[C:2]=S)CC1F
bonds: broken C2–C3; formed C1–N4
barrier: 45.9 ± 0.8 kcal/mol

reactant: C#C[C:1](=S)[C@]1(C)C=N[CH2:2][C@@H]1F
product: C#C[C@H:1]([S-])[C@]1(C)C=[N+]=[CH:2][C@@H]1F
bonds: broken C2–H3; formed C1–H3
barrier: 58.9 ± 2.2 kcal/mol

reactant: C[C@@]1(C(=S)C#[CH:1])C=N[CH2:2][C@@H]1F
product: C[C@@]1(C([S-])=C=[CH2:1])C=[N+]=[CH:2][C@@H]1F
bonds: broken C2–H3; formed C1–H3
barrier: 59.9 ± 2.1 kcal/mol

reactant: C[C@@:3]1([C:2](=S)C#[CH:1])C=NC[C@@H:4]1[F:5]
product: C[C:3]1=[CH:4]CN=C1.S=[C:2]=C=[CH:1][F:5]
bonds: broken C2–C3, C4–F5; formed C1–F5
barrier: 74.0 ± 0.8 kcal/mol

reactant: F[C@H]1CN=C[C@]1(C([C:2]#[CH:1])=[S:3])[CH3:4]
product: F[C@H]1CN=C[C@@]12C1=[C:2]([CH2:1][CH2:4]2)[S:3]1
bonds: broken C4–H5; formed C1–C4, C1–H5, C2–S3
barrier: 77.2 ± 2.1 kcal/mol

reactant: CC(CCN(C)C)[NH:1][N+](=O)[O-:2]
product: CC(CCN(C)C)/[N:1]=[N+](\[O-])[OH:2]
bonds: broken N1–H3; formed O2–H3
barrier: 40.8 ± 0.8 kcal/mol

reactant: CN(C)CC[CH:1](C)[NH:2][N+:3](=O)[O-:4]
product: CN(C)CC[C:1](C)=[NH:2].O=[N:3][OH:4]
bonds: broken C1–H5, N2–N3; formed O4–H5
barrier: 54.5 ± 0.8 kcal/mol

reactant: CC(CC[N:3](C)C)N[N+:1](=O)[O-:2]
product: CC(CC[N+:3](C)(C)[O-:2])N[N:1]=O
bonds: broken N1–O2; formed O2–N3
barrier: 68.1 ± 0.8 kcal/mol

reactant: CN(C)CC[CH:2]([CH3:1])[NH:3][N+:4](=O)[O-:5]
product: CN(C)CC[CH:2]=[NH:3].O=[N:4][O:5][CH3:1]
bonds: broken C1–C2, N3–N4; formed C1–O5
barrier: 97.8 ± 2.1 kcal/mol